Computed reactions, easiest found (gas phase, electronic energies; relative to separate molecules; products apart, ions in contact; closed-shell steps only)

Reactions of C#CO/C(C)=C(\S)Br
- C=C1OC(C)=C(Br)S1: barrier 28 ± 1 kcal/mol, reaction energy -49 ± 1 kcal/mol

Reactions of C/N=C\C(=[NH2+])OCOC
- C/N=C\C(=[NH2+])OC.C=O: barrier 67 ± 1 kcal/mol, reaction energy +8 ± 1 kcal/mol
- C/N=C\C(=O)[NH2+]C.C=O: barrier 77 ± 1 kcal/mol, reaction energy +9 ± 1 kcal/mol

Reactions of C[C@@H]1O[Si@]1(N)O.S=NC#CS
- C/C=C(\S)C#[N+][S-].N[Si](=O)O: barrier 31 ± 2 kcal/mol, reaction energy -54 ± 2 kcal/mol
- C[C@@H]1O[Si@]1(N)OSN=C=CS: barrier 37 ± 2 kcal/mol, reaction energy -30 ± 2 kcal/mol

Reactions of C=C/C(=N\C)NCN(C)O
- C=CC1(NC)NCN(C)O1: barrier 34 ± 1 kcal/mol, reaction energy +1 ± 1 kcal/mol
- C=N/C(=C\C)NCN(C)O: barrier 41 ± 1 kcal/mol, reaction energy +8 ± 1 kcal/mol
- C=C/C(=N\CN(C)O)NC: barrier 44 ± 1 kcal/mol, reaction energy +1 ± 1 kcal/mol
- C=C/C(=N\C)N/C=N/C.O: barrier 62 ± 1 kcal/mol, reaction energy -30 ± 1 kcal/mol

Reactions of CC(C)=CC(O)=S
- CC(C)=CC(=O)S: barrier 28 ± 1 kcal/mol, reaction energy -2 ± 1 kcal/mol
- C=C(C)/C=C(/O)S: barrier 34 ± 1 kcal/mol, reaction energy +18 ± 1 kcal/mol
- CC1(C)C=C(O)S1: barrier 39 ± 1 kcal/mol, reaction energy +16 ± 1 kcal/mol
- CC(C)C1SC1=O: barrier 62 ± 1 kcal/mol, reaction energy +7 ± 1 kcal/mol
- CC(C)=C=C(O)S: barrier 68 ± 1 kcal/mol, reaction energy +32 ± 1 kcal/mol

Reactions of CC[C@@H](F)[C@](C)(CN)NC
- C/C=C/C(C)(CN)NC.F: barrier 58 ± 1 kcal/mol, reaction energy +16 ± 1 kcal/mol
- CC[C-](F)C(C)(CN)[NH2+]C: barrier 69 ± 1 kcal/mol, reaction energy +62 ± 1 kcal/mol
- C/N=C(\C)CN.CCCF: barrier 107 ± 1 kcal/mol, reaction energy +19 ± 1 kcal/mol

Reactions of FC1=CCS1.N#CCC#N
- N#CCC(=N)C1(F)C=CS1: barrier 42 ± 1 kcal/mol, reaction energy -12 ± 1 kcal/mol
- N#CC=C=N[C@@H]1CS[C@H]1F: barrier 45 ± 1 kcal/mol, reaction energy -5 ± 1 kcal/mol

Reactions of COCC#C/N=N\C(C)ON
- COCC=C=N/N=C(/C)ON: barrier 47 ± 1 kcal/mol, reaction energy -23 ± 1 kcal/mol
- C/C=N\N=C=C(COC)ON: barrier 49 ± 1 kcal/mol, reaction energy -13 ± 1 kcal/mol